Loss of acetylene, calculated (gas phase, no zero-point energy; products apart; closed-shell steps only; ±0.6 kcal/mol)

reaction energy, barrier in kcal/mol
C#CC(C)(O)N(Cl)[SiH2]C | C#C.C[SiH2]N(Cl)C(C)=O | -3 | 54
C=CCC=C=CB(O)O | C#C.C=C/C=C/B(O)O | 30 | 69
C=C=CC=C | C#C.C#CC | 41 | 74
C=CC=C=CCN | C#C.C#CCCN | 42 | 77
C#CC(O)[BH-](C)/[S+]=C(\O)CC=C | C#C.C=CC/C(O)=[S+]/[BH-](C)C=O | 14 | 88
C=CCCC(C)C | C#C.CCC(C)C | 38 | 114